Calculated barriers (electronic energies, gas phase; relative to separate molecules; machine-learned potential, ±0.6 kcal/mol)

[N-]=[N+]=CC=O.[N-]=[N+]=N

| product | barrier (kcal/mol) | kind |
|---|---|---|
| N#N.N=N/N=C\C=O | 29.2 | substitution at carbon |
| [N-]=[N+]=CC1NN=NO1 | 31.6 | [3+2] cycloaddition |
| [N-]=[N+]=CC1N=NNO1 | 45.1 | [3+2] cycloaddition |

C#CC=[N+]=[N-].[N-]=[N+]=N

| product | barrier (kcal/mol) | kind |
|---|---|---|
| [N-]=[N+]=Cc1c[nH]nn1 | 19.0 | [3+2] cycloaddition |
| [N-]=[N+]=Cc1cnn[nH]1 | 20.7 | [3+2] cycloaddition |
| C=C(C=[N+]=[N-])N=[N+]=[N-] | 23.1 | addition |
| N#[N+]/N=C\C=C\N=[N-] | 25.6 | addition |
| N#N.[N-]=[N+]=CC1=CN1 | 39.2 |  |
| C#C/C=N\N=N.N#N | 41.5 | substitution at carbon |